Lowest calculated barriers found (gas phase, no zero-point energy; reactants and products apart; machine-learned potential)

Reactions of CC1=CC(O)(SS)CCN1O

| product | reaction energy (kcal/mol) | barrier (kcal/mol) | kind |
|---|---|---|---|
| CC1=NCC[C@](O)(SS)[C@H]1O | -35.2 ± 0.8 | 50.2 ± 0.8 | [1,3] shift of a group |
| CC1=[N+](O)CCC([O-])(SS)C1 | +33.3 ± 0.8 | 52.9 ± 0.8 | [1,3] hydrogen shift |
| C[C@]12C[C@](O)(SS)CCN1O2 | +5.9 ± 0.8 | 70.5 ± 0.8 |  |

Reactions of NC(=O)NC1=NS1

| product | reaction energy (kcal/mol) | barrier (kcal/mol) | kind |
|---|---|---|---|
| N=C1NS1.N=C=O | +24.2 ± 0.5 | 40.9 ± 0.5 | loss of isocyanic acid |
| N/C(O)=N\C1=NS1 | +9.3 ± 0.5 | 42.5 ± 0.5 | [1,3] hydrogen shift |
| [NH3+]/C([O-])=N/C1=NS1 | +31.4 ± 0.5 | 52.8 ± 0.5 | [1,3] hydrogen shift |
| N=C(O)NC1=NS1 | +16.1 ± 0.5 | 54.7 ± 0.5 | [1,3] hydrogen shift |
| N=C=O.NC1=NS1 | +20.0 ± 0.5 | 61.7 ± 0.5 | loss of isocyanic acid |
| N=C1SN1C(N)=O | +9.3 ± 0.5 | 69.7 ± 2.1 |  |

Reactions of CCC(O)C(=O)OC(N)=S

| product | reaction energy (kcal/mol) | barrier (kcal/mol) | kind |
|---|---|---|---|
| CCC(O)C(=O)O.N=C=S | +6.3 ± 0.7 | 25.6 ± 0.7 |  |

Reactions of CS/C=C(/C)C/N=C/N

| product | reaction energy (kcal/mol) | barrier (kcal/mol) | kind |
|---|---|---|---|
| CS/C=C(/C)CNC=N | +0.1 ± 0.6 | 49.2 ± 0.6 | [1,3] hydrogen shift |

Reactions of C/C(S)=C(\CF)SN=N

| product | reaction energy (kcal/mol) | barrier (kcal/mol) | kind |
|---|---|---|---|
| CC(S)C(=S)CF.N#N | -54.9 ± 0.6 | 0.9 ± 0.6 | loss of nitrogen |
| C/C(S)=C(/S)CF.N#N | -54.4 ± 0.6 | 20.4 ± 0.7 | loss of nitrogen |
| C/C([S-])=C(\CF)SN=[NH2+] | +23.8 ± 0.6 | 25.5 ± 0.7 | [1,6] hydrogen shift |
| CC(=S)C(=S)CF.N=N | +19.9 ± 0.6 | 33.8 ± 0.7 |  |
| CC(=S)C1(CF)NNS1 | +17.3 ± 0.6 | 54.2 ± 2.1 |  |

Reactions of C=C([SiH3])/C=C(\N)CC

| product | reaction energy (kcal/mol) | barrier (kcal/mol) | kind |
|---|---|---|---|
| CCC1(N)C=C([SiH3])C1 | +12.6 ± 0.6 | 53.8 ± 0.6 | ring closure (ring of 4) |
| C/C=C(N)/C=C(\C)[SiH3] | +0.9 ± 0.6 | 60.7 ± 0.6 | [1,5] hydrogen shift |
| C=C/C=C(/CC)N[SiH3] | -12.9 ± 0.6 | 62.3 ± 0.6 |  |

Reactions of CC(O)C(=C=O)CCO

| product | reaction energy (kcal/mol) | barrier (kcal/mol) | kind |
|---|---|---|---|
| CC(O)C1=C(O)OCC1 | -8.8 ± 0.4 | 44.7 ± 0.4 |  |
| C[C@H](O)[C@H]1CCOC1=O | -33.0 ± 0.4 | 52.7 ± 0.4 |  |
| C=C(C=O)C(C)O.C=O | +17.4 ± 0.4 | 58.8 ± 0.4 | loss of formaldehyde |
| CC=O.O=C=CCCO | +15.6 ± 0.4 | 60.1 ± 0.4 | loss of acetaldehyde |
| C[C@H]1OC(=O)[C@H]1CCO | -16.3 ± 0.4 | 65.4 ± 0.4 |  |
| C=CC(=C=O)CCO.O | +13.6 ± 0.4 | 68.0 ± 0.4 | loss of water |
| CC1OC(O)=C1CCO | +14.8 ± 0.4 | 72.5 ± 0.5 |  |
| C=CC(=C=O)C(C)O.O | +10.1 ± 0.4 | 73.6 ± 0.4 | loss of water |
| C.O=C=C(C=O)CCO | +5.2 ± 0.4 | 88.5 ± 0.4 | loss of methane |
| C=O.CC(=C=O)C(C)O | +20.3 ± 0.4 | 96.1 ± 0.4 | loss of formaldehyde |

Reactions of BrC1=NCCC1.Sc1c[nH]oss1

| product | reaction energy (kcal/mol) | barrier (kcal/mol) | kind |
|---|---|---|---|
| S=C1SSON[C@H]1[C@@]1(Br)CCCN1 | -16.7 ± 0.9 | 14.8 ± 0.9 | addition |
| S=C1SSON[C@H]1[C@]1(Br)CCCN1 | -15.0 ± 0.9 | 16.7 ± 0.9 | addition |